Loss of formaldehyde, calculated barrier (gas phase, no zero-point energy; closed-shell steps only)

barrier in kcal/mol
CON(CO)C1=NC1 | C=O.CO/N=C1\CN1 | 31.7 ± 0.6
CON(CO)C1=NC1 | C=O.OC/N=C1/CN1 | 42.3 ± 0.8
CCS/C=C(\C)CCO | C=C(C)CSCC.C=O | 45.9 ± 0.6
C=C(COC)C(=O)S | C=C(C)C(=O)S.C=O | 48.6 ± 0.6
C=C(CCC)COC | C=C(C)CCC.C=O | 49.6 ± 0.4
C=CC(=C=C=O)CO | C=CC#CC=O.C=O | 50.8 ± 0.3
CC(C=C=N)(CO)OCO | C/C(=C\C(=N)O)CO.C=O | 54.3 ± 0.7
COC(C)(C=O)C(=O)F | C/C(=C/O)C(=O)F.C=O | 55.5 ± 0.6
CO[C@@H]1OCS[C@]1(C)N | C=O.CO[C@@H]1S[C@]1(C)N | 63.1 ± 0.6
C/N=C(CCl)/N=C/CO | C=N/C(CCl)=N/C.C=O | 107.3 ± 0.7